Computed reactions and their energies (gas phase, no zero-point energy; relative to the pair in contact; products in contact; closed-shell steps only; from a machine-learned potential, ±0.6 kcal/mol)

Start: C=C(C)C(C)C.[Br-]
1. C=C(C)[CH-]C.CBr; reaction energy 65.7 kcal/mol  (substitution at carbon)
Start: C=C/C=C/CCl.CC#[O+]
1. CC1=[O+]C(CCl)C=CC1; reaction energy -31.8 kcal/mol  ([4+2] cycloaddition)
2. C=CC(/C=C\Cl)C(C)=[OH+]; reaction energy -12.1 kcal/mol  (addition)
3. C=CC(/C=C\Cl)/[O+]=C/C; reaction energy 0.0 kcal/mol  (addition)
4. C=C=O.C[CH+]/C=C/CCl; reaction energy 18.4 kcal/mol  (hydrogen transfer between molecules)
5. C=C=[O+]CC/C=C/CCl; reaction energy 24.2 kcal/mol  (addition)
Start: C=CCC(=C)C.C=[NH2+]
1. C=CC[C+](C)CCN; reaction energy -2.4 kcal/mol  (addition)
2. C=[NH+]C(C)CC(=C)C; reaction energy -26.8 kcal/mol  (addition)
3. C=C(C)C[C+](C)CN; reaction energy -2.1 kcal/mol  (addition)
4. C=[NH+]CCCC(=C)C; reaction energy -21.9 kcal/mol  (addition)